Ring opening, calculated (electronic energies, gas phase; closed-shell steps only; ±0.6 kcal/mol)

barrier, reaction energy in kcal/mol
C#COC1=CON1F → C#CO/C(C=O)=N\F: 9.4, -61.8
CC1NC(O)=C(N)O1 → C/C=[NH+]/C(O)=C(/N)[O-]: 19.5, 5.6
FC/C(=N/Cl)C1=CCC1 → C=CC(=C)/C(CF)=N\Cl: 36.1, -5.9
CC(F)C1=CCC1 → C=CC(=C)C(C)F: 36.7, -9.4
CC1NC(O)=C(N)O1 → C/C=[O+]\[C-](N)C(=N)O: 50.2, 39.2
CN1C=C(NN)C(O)C1 → [CH2-]/[N+](C)=C\C(=C/O)NN: 54.5, 39.6